Computed reactions, easiest found (gas phase, no zero-point energy; reactants and products apart; ±0.8 kcal/mol)

reaction, barrier, reaction energy (kcal/mol)
CC#Cc1cn(O)ooo1.COC(S)OC>>COC(OC)SC(C)=C=C1CN(O)OOO1  34.2  -23.2
C=NN(O)CC.O=CC(F)(F)Cl>>C=NN(CC)OC(O)C(F)(F)Cl  34.0  -17.5
C=NN(O)CC.O=CC(F)(F)Cl>>C=NN(CC)OC=O.FC(F)Cl  70.5  -12.9
CC=C=C(C)O.O=C1CS1>>C/C=C(\CC(O)=S)C(C)=O  9.4  -60.8
CC=C=C(C)O.O=C1CS1>>CC=C=C(C)OC1(O)CS1  36.1  -12.7